Retro-[2+2] cycloaddition, calculated reaction energy (electronic energies, gas phase; products apart; closed-shell steps only; ±0.6 kcal/mol)

(reaction energy; kcal/mol)
CC1CN(O)C1=O | C=CC.O=C=NO | 26
COC[C@]1(C)OC[C@H]1C=O | C=CC=O.COCC(C)=O | 2
CC(C)(F)C1(C)OC[SiH2]1 | C=[SiH2].CC(=O)C(C)(C)F | 21
C[C@]1(C#N)O[C@]2(C)CC[C@H]12 | CC(=O)C#N.CC1=CCC1 | 14
C[C@]1(N=C(O)O)C[C@@](N)(O)O1 | C=C(N)O.CC(=O)N=C(O)O | 1
CCN1C[SiH](OC)O1 | C=NCC.CO[SiH]=O | -6